[R]NC(=O)NC(F)F ([1,3] hydrogen shift): calculated barriers against R (gas phase, no zero-point energy; closed-shell steps only; lowest routes found; ±3 kJ/mol)

R = tert-butyl: CC(C)(C)NC(=O)NC(F)F → CC(C)(C)[NH2+]/C([O-])=N/C(F)F

| R | barrier (kJ/mol) | reaction energy (kJ/mol) |
|---|---|---|
| tert-butyl | 190 | 107 |
| amino | 202 | 116 |
| isopropenyl | 201 | 125 |
| trimethylsilyl | 213 | 128 |
| H | 207 | 129 |